Calculated reactions, lowest barriers found (electronic energies, gas phase; reactants and products apart; closed-shell steps only)

{
  "reactant": "C#C[C@@H]1C=C(C)C[C@H]1Br",
  "reactions_kj_mol": [
    {
      "product": "Br.C#CC1=CCC(C)=C1",
      "barrier": 216,
      "reaction_energy": 54,
      "error": 3,
      "type": "loss of hydrogen bromide"
    },
    {
      "product": "C=C1[C@@H]2C(C)=C[C@@H](Br)[C@H]12",
      "barrier": 236,
      "reaction_energy": 6,
      "error": 3
    }
  ]
}

{
  "reactant": "C=N.C=P(C)(C)C",
  "reactions_kj_mol": [
    {
      "product": "CP1(C)(C)CCN1",
      "barrier": 39,
      "reaction_energy": -106,
      "error": 2,
      "type": "[2+2] cycloaddition"
    },
    {
      "product": "C=NP(C)(C)(C)C",
      "barrier": 69,
      "reaction_energy": -32,
      "error": 2,
      "type": "addition"
    },
    {
      "product": "CP1(C)(C)CNC1",
      "barrier": 194,
      "reaction_energy": -3,
      "error": 2,
      "type": "[2+2] cycloaddition"
    }
  ]
}

{
  "reactant": "N#CC=N",
  "reactions_kj_mol": [
    {
      "product": "[C-]#[N+]C=N",
      "barrier": 233,
      "reaction_energy": 74,
      "error": 1,
      "type": "[1,2] shift of a group"
    },
    {
      "product": "C#N.[C-]#[NH+]",
      "barrier": 384,
      "reaction_energy": 99,
      "error": 1,
      "type": "loss of hydrogen cyanide"
    },
    {
      "product": "N=C=C=N",
      "barrier": 457,
      "reaction_energy": 171,
      "error": 1
    }
  ]
}